Calculated reaction path (electronic energies, gas phase; from a machine-learned potential, ±0.5 kcal/mol)

C/C(CN)=C(/O)F → C=C(C)C(=O)F.N (loss of ammonia)

Start (Å)
C 0.597 1.420 1.177
C 0.149 0.520 0.067
C 0.352 -0.961 0.249
N -0.670 -1.753 -0.458
C -0.359 0.992 -1.075
O -0.777 0.310 -2.138
F -0.514 2.299 -1.281
H 0.065 1.193 2.103
H 1.663 1.294 1.379
H 0.424 2.465 0.934
H 1.324 -1.267 -0.146
H 0.368 -1.176 1.321
H -1.555 -1.680 0.027
H -0.416 -2.731 -0.475
H -0.810 -0.629 -1.841

Saddle point (Å), 18.5 kcal/mol above the start
C 0.373 1.422 1.245
C 0.415 0.569 0.006
C 0.667 -0.821 0.054
N -0.880 -1.677 -0.293
C -0.005 0.997 -1.261
O -0.265 0.295 -2.230
F -0.192 2.340 -1.391
H -0.382 1.083 1.961
H 1.331 1.437 1.767
H 0.130 2.448 0.984
H 1.184 -1.261 -0.791
H 0.965 -1.238 1.009
H -1.581 -1.396 0.380
H -0.868 -2.685 -0.401
H -1.052 -1.216 -1.193

Product (Å), -8.3 kcal/mol from the start
C 0.819 2.042 1.300
C 0.363 0.871 0.482
C 0.739 -0.393 0.698
N -0.845 -2.818 -1.289
C -0.568 1.117 -0.643
O -1.057 0.342 -1.397
F -0.854 2.433 -0.767
H -0.028 2.575 1.728
H 1.462 1.701 2.107
H 1.371 2.756 0.689
H 0.380 -1.209 0.086
H 1.418 -0.620 1.508
H -1.700 -3.210 -0.922
H -0.582 -3.390 -2.082
H -1.078 -1.899 -1.649

Bond lengths, start to saddle to product (Å; atoms in order): C3–N4 1.47, 1.80, 3.51; O6–H15 0.99, 1.99, 2.26; N4–H15 1.79, 1.03, 1.01


O=C(F)N1CC1Br → FC1=NCC(Br)O1 ([1,3] shift of a group)

Start (Å)
O 0.151 0.445 -2.338
C -0.562 0.145 -1.442
F -1.874 0.407 -1.456
N -0.242 -0.555 -0.296
C -0.361 0.040 1.035
C 0.958 -0.221 0.404
Br 2.056 -1.659 0.992
H -0.691 1.068 1.097
H -0.724 -0.634 1.795
H 1.546 0.603 0.028

Saddle point (Å), 47.5 kcal/mol above the start
O 0.286 0.349 -1.735
C -0.720 -0.182 -1.268
F -1.682 -0.550 -2.121
N -1.032 -0.509 -0.018
C -0.263 0.235 0.998
C 1.059 0.037 0.445
Br 1.904 -1.579 0.553
H -0.524 1.291 1.049
H -0.410 -0.257 1.954
H 1.640 0.803 -0.039

Product (Å), -9.5 kcal/mol from the start
O 0.423 0.008 -1.298
C -0.877 -0.312 -1.094
F -1.480 -0.653 -2.191
N -1.390 -0.250 0.049
C -0.303 0.238 0.900
C 0.948 0.140 0.010
Br 2.018 -1.432 0.433
H -0.498 1.275 1.177
H -0.213 -0.358 1.801
H 1.631 0.978 0.033

Bond lengths, start to saddle to product (Å; atoms in order): N4–C6 1.43, 2.21, 2.37; O1–C6 2.94, 2.33, 1.42


CCC(=O)[SiH](N)OC(C)C → CC[SiH](N)OC(C)C.[C-]#[O+] (loss of carbon monoxide)

Start (Å)
C 3.025 -0.996 -1.632
C 2.286 0.202 -1.063
C 1.605 -0.069 0.259
O 1.734 -1.142 0.832
Si 0.427 1.226 1.042
N 0.451 0.779 2.671
O -1.004 1.134 0.258
C -1.757 -0.084 0.193
C -3.146 0.190 0.727
C -1.773 -0.566 -1.243
H 3.789 -1.341 -0.940
H 3.500 -0.741 -2.577
H 2.341 -1.825 -1.801
H 2.959 1.050 -0.899
H 1.522 0.573 -1.753
H 0.843 2.621 0.831
H -0.002 1.266 3.421
H 0.766 -0.144 2.922
H -1.276 -0.843 0.821
H -3.629 0.958 0.123
H -3.752 -0.716 0.694
H -3.097 0.539 1.756
H -2.354 -1.484 -1.330
H -0.763 -0.765 -1.597
H -2.221 0.196 -1.881

Saddle point (Å), 50.3 kcal/mol above the start
C 2.914 -0.334 -1.573
C 2.136 0.677 -0.759
C 1.221 -0.692 0.507
O 1.655 -1.756 0.319
Si 0.501 0.983 0.833
N 0.815 1.019 2.500
O -0.978 0.768 0.179
C -1.766 -0.422 0.188
C -3.152 -0.067 0.682
C -1.782 -1.001 -1.213
H 3.572 -0.935 -0.947
H 3.528 0.174 -2.317
H 2.251 -1.021 -2.099
H 2.797 1.369 -0.233
H 1.464 1.258 -1.395
H 0.748 2.389 0.475
H 0.923 1.891 2.990
H 0.798 0.224 3.114
H -1.317 -1.150 0.872
H -3.602 0.672 0.018
H -3.787 -0.952 0.702
H -3.103 0.354 1.684
H -2.387 -1.907 -1.247
H -0.773 -1.249 -1.544
H -2.202 -0.272 -1.905

Product (Å), -2.8 kcal/mol from the start
C 2.737 0.308 -1.076
C 1.953 1.559 -0.666
C 1.473 -2.655 0.578
O 1.178 -3.401 -0.214
Si 0.540 1.215 0.487
N 1.024 0.474 1.943
O -0.465 0.264 -0.400
C -1.602 -0.419 0.118
C -2.716 0.562 0.436
C -2.029 -1.442 -0.913
H 3.160 -0.195 -0.205
H 3.563 0.555 -1.742
H 2.093 -0.404 -1.592
H 2.619 2.273 -0.176
H 1.559 2.058 -1.554
H -0.127 2.463 0.920
H 0.734 0.817 2.841
H 1.485 -0.418 1.999
H -1.308 -0.935 1.040
H -2.986 1.115 -0.463
H -3.597 0.033 0.798
H -2.408 1.275 1.199
H -2.872 -2.027 -0.546
H -1.208 -2.117 -1.145
H -2.329 -0.938 -1.832

Changing bonds at start, saddle and product (Å; atoms numbered as listed): C2–C3 1.51, 2.08, 4.42; C3–Si5 1.92, 1.85, 3.98; C2–Si5 2.99, 2.30, 1.86